Calculated reaction path (gas phase, no zero-point energy; from a machine-learned potential, ±0.6 kcal/mol)

CCN(C)C1(O)CCC1 → CCNC.O=C1CCC1

Reactant (Å):
C -0.54 1.45 1.65
C 0.81 1.23 0.98
N 1.06 -0.09 0.40
C 1.12 -1.15 1.40
C 0.31 -0.49 -0.76
O 1.09 -1.43 -1.48
C -0.25 0.59 -1.71
C -1.44 -0.35 -1.98
C -1.11 -1.11 -0.68
H -0.57 2.45 2.10
H -0.72 0.73 2.45
H -1.37 1.38 0.95
H 0.96 1.97 0.20
H 1.60 1.40 1.71
H 0.15 -1.35 1.88
H 1.46 -2.06 0.92
H 1.84 -0.87 2.17
H 1.97 -1.05 -1.52
H -0.58 1.49 -1.19
H 0.39 0.86 -2.55
H -1.27 -0.98 -2.86
H -2.43 0.10 -2.05
H -1.67 -0.72 0.17
H -1.14 -2.19 -0.69

Transition state (Å), 35 kcal/mol above it:
C 0.04 1.74 1.62
C 1.16 1.16 0.77
N 0.99 -0.25 0.40
C 0.68 -1.14 1.51
C 0.21 -0.55 -0.92
O 1.26 -1.08 -1.58
C -0.58 0.57 -1.64
C -1.60 -0.53 -2.03
C -1.09 -1.39 -0.86
H 0.19 2.81 1.74
H 0.02 1.30 2.61
H -0.93 1.59 1.16
H 1.27 1.72 -0.16
H 2.11 1.24 1.31
H -0.31 -0.94 1.92
H 0.71 -2.16 1.14
H 1.43 -1.02 2.29
H 1.78 -0.70 -0.39
H -1.03 1.30 -0.96
H -0.03 1.07 -2.43
H -1.34 -0.97 -2.99
H -2.65 -0.25 -2.02
H -1.67 -1.22 0.05
H -0.95 -2.46 -1.02

Product (Å), at 4 kcal/mol:
C -0.20 2.01 1.94
C 1.04 1.41 1.30
N 0.82 0.02 0.89
C 0.77 -0.90 2.02
C 0.36 -1.07 -1.94
O 1.53 -1.37 -1.93
C -0.40 0.18 -2.39
C -1.70 -0.65 -2.27
C -0.92 -1.81 -1.59
H -0.04 3.06 2.17
H -0.46 1.50 2.86
H -1.05 1.93 1.25
H 1.30 1.97 0.40
H 1.88 1.50 2.00
H -0.13 -0.74 2.60
H 0.75 -1.92 1.64
H 1.63 -0.80 2.69
H 1.57 -0.26 0.28
H -0.31 0.96 -1.63
H -0.13 0.58 -3.36
H -2.11 -0.93 -3.23
H -2.48 -0.20 -1.66
H -1.05 -1.84 -0.51
H -1.02 -2.81 -2.01

Bond lengths, start to saddle to product (Å; atoms in order): N3–C5 1.44, 1.56, 3.07; O6–H18 0.96, 1.36, 2.47; N3–H18 2.34, 1.20, 1.01


[BH3-]/[NH+]=C/CC=C → BNCCC=C ([1,3] hydrogen shift)

Reactant (Å):
C -0.55 -0.48 -0.74
N -0.99 -0.09 0.39
C 0.89 -0.41 -1.15
C 1.83 -0.15 -0.02
C 2.45 1.01 0.18
H -1.28 -0.86 -1.44
H -0.29 0.27 1.02
H 0.98 0.37 -1.91
H 1.14 -1.35 -1.65
H 1.98 -0.96 0.69
H 3.11 1.16 1.02
H 2.32 1.84 -0.50
B -2.49 -0.11 0.89
H -3.15 -0.58 -0.01
H -2.49 -0.79 1.89
H -2.76 1.04 1.15

Transition state (Å), 27 kcal/mol above it:
C -0.61 -0.74 -0.70
N -0.99 -1.15 0.49
C 0.78 -0.36 -1.12
C 1.75 -0.08 -0.00
C 1.58 0.87 0.91
H -1.31 -0.91 -1.51
H -0.24 -1.02 1.16
H 0.71 0.49 -1.80
H 1.14 -1.20 -1.72
H 2.64 -0.70 0.04
H 2.31 1.03 1.69
H 0.70 1.50 0.91
B -1.87 0.30 0.39
H -3.01 0.06 0.14
H -1.53 0.84 1.41
H -1.35 0.99 -0.50

Product (Å), at -28 kcal/mol:
C -0.66 0.15 -0.68
N -1.06 -0.00 0.71
C 0.61 -0.62 -1.00
C 1.86 -0.08 -0.37
C 1.99 1.07 0.28
H -1.48 -0.23 -1.29
H -0.34 0.27 1.37
H 0.75 -0.64 -2.09
H 0.48 -1.66 -0.70
H 2.75 -0.70 -0.48
H 2.94 1.38 0.69
H 1.15 1.75 0.42
B -2.26 -0.51 1.17
H -3.08 -0.85 0.37
H -2.43 -0.60 2.34
H -0.53 1.20 -0.93

Changing bonds at start, saddle and product (Å; atoms numbered as listed): B13–H16 1.21, 1.24, 3.22; C1–H16 3.28, 1.89, 1.09


NSC1=C2CCCN2OC1 → NSC1(C2=NCCC2)CO1 ([1,3] shift of a group)

Reactant (Å):
N 1.27 0.09 -3.26
S 0.25 1.17 -2.40
C -0.31 0.13 -1.14
C -0.35 0.41 0.16
C 0.26 1.38 1.13
C 0.11 0.62 2.48
C -0.21 -0.82 2.07
N -1.03 -0.59 0.89
O -1.04 -1.74 0.01
C -1.05 -1.18 -1.31
H 1.02 0.08 -4.24
H 2.24 0.35 -3.16
H 1.29 1.56 0.85
H -0.26 2.33 1.14
H -0.71 1.04 3.05
H 1.01 0.68 3.09
H -0.76 -1.38 2.83
H 0.69 -1.37 1.79
H -2.08 -1.02 -1.66
H -0.54 -1.87 -1.98

Transition state (Å), 35 kcal/mol above it:
N 0.84 0.32 -3.47
S 0.14 1.18 -2.17
C -0.22 -0.07 -1.08
C -0.25 0.14 0.30
C 0.43 1.21 1.11
C -0.02 0.86 2.53
C -0.40 -0.62 2.41
N -0.82 -0.81 1.03
O -0.29 -2.37 -0.49
C -0.67 -1.47 -1.47
H 0.39 0.58 -4.34
H 1.83 0.52 -3.54
H 1.52 1.13 0.98
H 0.15 2.22 0.80
H -0.90 1.44 2.79
H 0.75 1.04 3.28
H -1.19 -0.93 3.09
H 0.46 -1.28 2.60
H -1.76 -1.46 -1.61
H -0.19 -1.77 -2.41

Product (Å), at -19 kcal/mol:
N 0.26 0.35 -3.57
S 0.19 1.04 -2.03
C 0.12 -0.43 -1.01
C -0.12 -0.10 0.42
C 0.78 0.85 1.18
C -0.01 1.02 2.48
C -0.96 -0.19 2.48
N -1.04 -0.66 1.09
O 1.13 -1.42 -1.24
C -0.25 -1.74 -1.54
H -0.50 0.69 -4.15
H 1.14 0.54 -4.02
H 1.75 0.37 1.33
H 0.96 1.78 0.64
H -0.59 1.94 2.44
H 0.62 1.06 3.36
H -1.95 0.04 2.85
H -0.57 -1.02 3.08
H -0.71 -2.44 -0.86
H -0.45 -1.83 -2.60

Changing bonds at start, saddle and product (Å; atoms numbered as listed): N8–O9 1.44, 2.23, 3.27; C3–O9 2.31, 2.37, 1.43